Computed reactions, easiest found (gas phase, no zero-point energy; products apart; ±2 kJ/mol)

C=CC(=C)C[S+]=[SiH-]
  C=CC(=C)C.[Si-]#[S+]   Ea = 70 kJ/mol   ΔE = -75 kJ/mol
  C=C1CS[SiH2]C1=C   Ea = 166 kJ/mol   ΔE = -122 kJ/mol
  C=C1C=C[SiH2]SC1   Ea = 187 kJ/mol   ΔE = -145 kJ/mol